Isomers, calculated energies in kcal/mol (electronic energies, gas phase; best shapes found; machine-learned potential)

| isomer | energy |
|---|---|
| C[SiH](O)C(=C=O)C=O | 0.0 |
| C[SiH](O)OC=C=C=O | 4.9 ± 0.6 |
| C[Si](O)=C(C=O)C=O | 14.9 ± 0.6 |
| C/[Si](O)=C1/COC1=O | 28.8 ± 0.6 |

---

| isomer | energy |
|---|---|
| CC(C#N)P(F)Cl | 0.0 |
| CC(Cl)P(F)C#N | 20.3 ± 0.5 |
| CC(F)P(Cl)C#N | 28.9 ± 0.5 |
| CC(F)P1=NC=1Cl | 68.2 ± 0.5 |

---

| isomer | energy |
|---|---|
| C=CCCOC=O | 0.0 |
| OC1CC=CCO1 | 2.2 ± 0.3 |
| OC1C=COCC1 | 4.0 ± 0.3 |
| C=COCCC=O | 16.4 ± 0.3 |
| C1C[C@@H]2C[C@H](O1)O2 | 17.6 ± 0.3 |
| C=C[C@@H]1C[C@H](O)O1 | 20.7 ± 0.3 |
| OCCC1C=CO1 | 34.0 ± 0.3 |